Loss of acetylene, calculated barrier (gas phase, no zero-point energy; closed-shell steps only; machine-learned potential)

barrier in kJ/mol
- C=CSC(N)=C(C)C → C#C.CC(C)C(N)=S: 221 ± 2
- C#CC(=O)C(C)(C)S → C#C.CC1(C)SC1=O: 229 ± 2
- C#CC(C)(O)CCCC → C#C.CCCCC(C)=O: 319 ± 2
- C=COC(=C)CC(C)CC → C#C.C=C(O)CC(C)CC: 354 ± 2
- C=CN(C)C(=O)SN → C#C.C/N=C(\O)SN: 365 ± 2
- C#C/C(N)=C(\C)C(CC)NC → C#C.CCC(NC)C(C)=C=N: 392 ± 3